Computed reactions, easiest found (electronic energies, gas phase; products apart; from a machine-learned potential)

From CN(C)c1ccc(CN)[nH]1

| product | barrier (kcal/mol) | reaction energy (kcal/mol) | kind |
|---|---|---|---|
| CN(C)C1=NC(CN)C=C1 | 48.2 ± 0.7 | 5.0 ± 0.7 | [1,5] hydrogen shift |
| C[NH+](C)[c-]1ccc(CN)n1 | 49.2 ± 0.7 | 28.5 ± 0.7 | [1,3] hydrogen shift |
| CN(C)C1C=CC(CN)=N1 | 52.0 ± 0.7 | 16.7 ± 0.7 | [1,5] hydrogen shift |
| CN(C)C1=CCC2(CN2)N1 | 79.9 ± 0.7 | 30.0 ± 0.7 |  |
| C=N.CN(C)c1ccc[nH]1 | 86.2 ± 2.1 | 25.6 ± 0.7 |  |
| CN(C)C(=N)/C=C\C=C\N | 90.6 ± 0.7 | 17.0 ± 0.7 |  |